Calculated start, saddle point and product (gas phase, no zero-point energy; machine-learned potential, ±3 kJ/mol)

CC1=CN=CC(=C=O)C1 → CC1=CC(=C=O)CN=C1 ([1,5] hydrogen shift)

Start (Å)
C 2.032 0.539 -0.908
C 0.615 0.193 -0.588
C -0.389 0.399 -1.449
N -1.749 0.092 -1.226
C -2.069 -0.323 -0.057
C -1.114 -0.527 1.025
C -1.583 -0.809 2.230
O -1.995 -1.051 3.286
C 0.377 -0.435 0.758
H 2.419 1.269 -0.192
H 2.121 0.956 -1.908
H 2.674 -0.342 -0.842
H -0.191 0.837 -2.419
H -3.115 -0.531 0.137
H 0.841 -1.425 0.779
H 0.878 0.157 1.528

Saddle point (Å), 237 kJ/mol above the start
C -1.979 -0.571 1.068
C -0.812 -0.206 0.199
C -0.981 0.237 -1.116
N -0.066 1.019 -1.686
C 1.135 1.088 -1.069
C 1.570 -0.098 -0.281
C 2.573 -0.921 -0.437
O 3.504 -1.616 -0.545
C 0.482 -0.032 0.731
H -1.912 -1.605 1.401
H -2.918 -0.441 0.534
H -2.007 0.060 1.959
H -1.943 0.169 -1.608
H 1.859 1.782 -1.479
H 0.645 1.385 0.284
H 0.682 -0.221 1.780

Product (Å), 7 kJ/mol from the start
C -2.054 -0.610 1.139
C -0.858 -0.200 0.337
C -1.067 0.552 -0.908
N -0.167 1.139 -1.601
C 1.174 1.157 -1.020
C 1.475 -0.092 -0.219
C 2.660 -0.671 -0.276
O 3.716 -1.155 -0.328
C 0.400 -0.588 0.621
H -1.774 -1.301 1.932
H -2.799 -1.094 0.507
H -2.534 0.255 1.599
H -2.079 0.575 -1.305
H 1.899 1.303 -1.816
H 1.224 2.031 -0.361
H 0.611 -1.269 1.435

Changing bonds at start, saddle and product (Å; atoms numbered as listed): C9–H15 1.10, 1.49, 2.92; C5–H15 3.22, 1.47, 1.10